Computed reactions and their energies (gas phase, no zero-point energy; products apart; from a machine-learned potential, ±0.6 kcal/mol)

reaction, reaction energy (kcal/mol)
O=[N+]([O-])C=C=Cc1ccccc1>>[O-]/[N+](O)=C/C#Cc1ccccc1  7
O=[N+]([O-])C=C=Cc1ccccc1>>[O-][N+](O)=C=C=Cc1ccccc1  28
O=[N+]([O-])C=C=Cc1ccccc1>>O=NOC=C=Cc1ccccc1  2
O[C@@]1(Cl)CC[C@H](Br)O1>>Cl.O=C1CCC(Br)O1  -3
O[C@@]1(Cl)CC[C@H](Br)O1>>Cl.OC1=CCC(Br)O1  21
O[C@@]1(Cl)CC[C@H](Br)O1>>Br.OC1(Cl)CC=CO1  21
O[C@@]1(Cl)CC[C@H](Br)O1>>O=C(Cl)CCC(O)Br  -3
O[C@@]1(Cl)CC[C@H](Br)O1>>O=C(O)CCC(Cl)Br  -12
O[C@@]1(Cl)CC[C@H](Br)O1>>O[C@@]1(Cl)C[C@H](Br)CO1  4
O[C@@]1(Cl)CC[C@H](Br)O1>>O[C@H]1O[C@@H](Br)C[C@H]1Cl  6